Calculated barriers for different R in [R]CC(=O)OC(C)=O with hydroxylamine (addition) (gas phase, no zero-point energy; relative to separate molecules; lowest routes found; ±0.8 kcal/mol)

R = aminomethyl: CC(=O)OC(=O)CCN.NO → CC(O)(NO)OC(=O)CCN

R,barrier / kcal/mol,reaction energy / kcal/mol
silyl,26,-14
dimethylamino,28,-10
cyanomethyl,31,-10
cyclopropyl,31,-12
aminomethyl,32,-11
methylthio,34,-10
dihydroxyboryl,34,-12